Computed activation energies (electronic energies, gas phase; relative to separate molecules; from a machine-learned potential, ±9 kJ/mol)

**CN1C=CSC1.NC(=S)N=O**
* CN1C[S+]=CC1N([O-])C(N)=S, barrier 50 kJ/mol  (addition)